Calculated reactions, lowest barriers found (gas phase, electronic energies; relative to separate molecules; ±0.7 kcal/mol)

reaction, barrier, reaction energy (kcal/mol)
C=NCCO.CC(Cl)=C=O>>C=C(Cl)C(=O)CNCCO  32.1  -30.1
C=NCCO.CC(Cl)=C=O>>CC(Cl)(C=O)C/N=C/CO  35.2  -33.8
C=NCCO.CC(Cl)=C=O>>C=NCCOC(=O)C(C)Cl  39.2  -44.3